Computed reactions and their energies (gas phase, electronic energies; products apart; closed-shell steps only; ±3 kJ/mol)

From C=C(C)B(O)O

| product | reaction energy (kJ/mol) | kind |
|---|---|---|
| CC1(C)OB1O | 122 |  |
| C=CC.O=BO | 115 | loss of propene |
| CC1=CB1O.O | 288 | loss of water |

---

From C/C(F)=C/N(C)C

| product | reaction energy (kJ/mol) | kind |
|---|---|---|
| [CH2-]/[N+](C)=C\C(C)F | 95 | [1,4] hydrogen shift |
| CC(F)[C]N(C)C | 119 | [1,2] hydrogen shift |
| C=C=CN(C)C.F | 108 | loss of hydrogen fluoride |
| CC1=CN(C)C1.F | 82 | loss of hydrogen fluoride |

---

From C/C(Br)=C\S(C)(=O)=O

| product | reaction energy (kJ/mol) | kind |
|---|---|---|
| C=C(Br)C=S(C)(=O)O | 169 | [1,5] hydrogen shift |
| C=S(=O)(O)/C=C(\C)Br | 195 | [1,3] hydrogen shift |
| CS(=O)(=O)[C@H]1C[C@H]1Br | 34 |  |

---

From CC(=O)C/C=C(\C)OC(F)(F)F

| product | reaction energy (kJ/mol) | kind |
|---|---|---|
| C=CC(=C)OC(F)(F)F.CC=O | 116 | loss of acetaldehyde |
| C[C@H]1C=C[C@](C)(OC(F)(F)F)O1 | -18 |  |
| C=C=O.C=CC(C)OC(F)(F)F | 118 | loss of ketene |

---

From C/C(=C/O)N(C)C

| product | reaction energy (kJ/mol) | kind |
|---|---|---|
| C.C/N=C(\C)C=O | 4 | loss of methane |

---

From CC(=O)C/C=C(\C)CCl

| product | reaction energy (kJ/mol) | kind |
|---|---|---|
| CC1=CCC(C)(CCl)O1 | -16 |  |
| C/C(O)=C/C=C(\C)CCl | 21 | [1,3] hydrogen shift |
| C=C(O)C/C=C(\C)CCl | 48 | [1,3] hydrogen shift |
| C=C=O.C=CC(C)CCl | 126 | loss of ketene |
| C[C@H]1C=C[C@](C)(CCl)O1 | 7 |  |

---

From C/C(=C\CN)C1CCC1

| product | reaction energy (kJ/mol) | kind |
|---|---|---|
| C=CC(=C)C1CCC1.N | 49 | loss of ammonia |
| C=C(C)C1CCC1.C=N | 89 |  |
| C[C@H]1[C@H](CN)C12CCC2 | 28 |  |

---

From C/C(=C/OC(F)(F)F)CCl

| product | reaction energy (kJ/mol) | kind |
|---|---|---|
| C=C(C)C(Cl)OC(F)(F)F | 4 | [1,3] shift of a group |
| C/C(=C/F)CCl.O=C(F)F | 48 |  |